Isomers, calculated energies in kJ/mol (gas phase, electronic energies; best shapes found; from a machine-learned potential)

isomer,energy
CC[C@]1(C=C=S)S[C@@H]1O,0
CCC(=C=C=S)C(O)S,45 ± 3
CCC(S)(C#CS)C=O,45 ± 3
CC[C@]1(C#CS)S[C@@H]1O,58 ± 3

isomer,energy
C=CC(=C)CC(=O)F,0
C=C=CCCC(=O)F,56 ± 2
C=CC(=C)OC(=C)F,131 ± 2
C=C(F)OC1=CCC1,173 ± 2

isomer,energy
O=CNC(S)C#CCO,0
NC1OCC(=C=CS)O1,19 ± 3
N=COC(=C=CS)CO,50 ± 3

isomer,energy
CCC(/C=N\N)=C(/C)N,0
CC/C(CN=N)=C(/C)N,33 ± 3
CCC1(C(C)=N)CN1N,84 ± 3
C=C(N)C1(CC)CN1N,95 ± 3

isomer,energy
N[C@@H](F)[C@@](N)(F)CBr,0
NCC(F)(F)C(N)Br,7 ± 2
NC[C@](F)(Br)[C@@H](N)F,22 ± 2

isomer,energy
C=C(NC)C1CCC=C1N,0
C=CC(N)C(=C)C(=C)NC,108 ± 3
C=C[C@H]1N[C@](C)(NC)C1=C,149 ± 3

isomer,energy
C/C(O)=C\[SiH2]C=N,0
CC(=O)[C@H]1[SiH2][C@@H]1N,23 ± 2
C/C(O)=C1/[SiH2]C1N,98 ± 2
C/C(O)=C(/[SiH2-])C=[NH2+],165 ± 2
C=C(O)[C-]1[SiH2]C1[NH3+],272 ± 2

isomer,energy
CCC1=NC=C(C)C1,0
CC1C=NC2(CC2)C1,59 ± 2
CC1[C]NC2(CC2)C1,208 ± 2
C[C@H]1CC2=N[C@H]1CC2,321 ± 9

isomer,energy
C/C=C(\CSC)C(N)=O,0
C/C=C(\CS)C(=N)OC,98 ± 3
C/C=C1\CSC1(N)OC,140 ± 3

isomer,energy
CN(C)CC(O)C(=N)N,0
CN(C)CC(N)(N)C=O,46 ± 3
CNCC(N)(C=O)NC,54 ± 3
CN(C)CC(N)([NH3+])[C-]=O,281 ± 3